Loss of chloromethane: 4 computed examples (electronic energies, gas phase; products apart; closed-shell steps only; ±3 kJ/mol)

barrier, reaction energy in kJ/mol
COC(Cl)(ON)OC(C)C | CC(C)OC(=O)ON.CCl | 253 | -56
NCC(O)(O)CCl | CCl.NCC(=O)O | 343 | 11
C/N=C(/C)N(CO)CCl | C=N/C(C)=N/CO.CCl | 323 | 80
COC(C)(Cl)C(C)(C)Cl | CC(=O)C(C)(C)Cl.CCl | 302 | 13